Computed reactions and their energies (electronic energies, gas phase; relative to separate molecules; products apart, ions in contact; closed-shell steps only; machine-learned potential)

**CC1=C(S)CC1.N#CC1CNO1**
* C[C@@]1(/N=C/[C@@H]2CNO2)CCC1=S, reaction energy -0.44 ± 0.04 eV  (addition)
* CC1=CC[C@@]1(S)C(=N)[C@H]1CNO1, reaction energy -0.53 ± 0.04 eV  (addition)

* * *

**N#Cc1ccc(CC(=[NH2+])Br)cc1**
* N#CC1=C[C@@H]2[C@H](C=C1)[C@H]2C(=[NH2+])Br, reaction energy 1.30 ± 0.04 eV
* Br.N#Cc1ccc(CC#[NH+])cc1, reaction energy 1.17 ± 0.04 eV  (loss of hydrogen bromide)
* N#Cc1ccc(C/[NH+]=C/Br)cc1, reaction energy 0.48 ± 0.04 eV

* * *

**C/C=C1\C(=O)CC1C**
* C=CC1=C(O)CC1C, reaction energy 0.52 ± 0.01 eV  ([1,5] hydrogen shift)
* C=C/C(=C/C)C(=C)O, reaction energy 0.40 ± 0.01 eV
* C/C=C/C(C)C=C=O, reaction energy 0.22 ± 0.01 eV
* C/C=C1\C(O)=CC1C, reaction energy 0.64 ± 0.01 eV
* CC#CC(=O)CCC, reaction energy 0.48 ± 0.01 eV

* * *

**C[C@@](C=S)(ON)[C@H]1CO1**
* CC(=O)C(C)(C=S)ON, reaction energy -1.25 ± 0.03 eV
* CC(C=S)(CC=O)ON, reaction energy -0.98 ± 0.03 eV

* * *

**[NH2+]=CCCCl**
* C=CC=[NH2+].Cl, reaction energy 0.47 ± 0.02 eV  (loss of hydrogen chloride)
* C=CCl.C=[NH2+], reaction energy 1.30 ± 0.02 eV
* C=C.[NH2+]=CCl, reaction energy 1.50 ± 0.02 eV  (loss of ethylene)
* [NH3+][C@@H]1C[C@H]1Cl, reaction energy 0.93 ± 0.02 eV
* C#[NH+].CCCl, reaction energy 1.80 ± 0.02 eV

* * *

**C=CCN(O)C(=S)C(=C)C**
* C=CCS/C(=N/O)C(=C)C, reaction energy 0.12 ± 0.03 eV  ([3,3] sigmatropic shift)
* C=CC/[N+]([O-])=C1\SC1(C)C, reaction energy 0.93 ± 0.03 eV
* CC1=C2SCC(C1)CN2O, reaction energy 1.36 ± 0.03 eV
* C=C1CN(O)C(=C(C)C)S1, reaction energy -0.19 ± 0.03 eV

* * *

**CCOC(N)O**
* CCO.NC=O, reaction energy 0.07 ± 0.02 eV  (loss of ethanol)
* CCOC=O.N, reaction energy -0.06 ± 0.02 eV  (loss of ammonia)
* CCOC=N.O, reaction energy 0.37 ± 0.02 eV  (loss of water)
* CCO.N=CO, reaction energy 0.54 ± 0.02 eV  (loss of ethanol)
* CCOC(N)=O.[H][H], reaction energy 0.03 ± 0.02 eV  (loss of hydrogen)

* * *

**CN1CCN2SSC12**
* CN1C=[N+](S[S-])CC1, reaction energy -0.18 ± 0.02 eV  (ring opening)
* CN(C=S)CCN=S, reaction energy 0.39 ± 0.09 eV
* CN1CC[N+](=S)C1[S-], reaction energy 0.95 ± 0.09 eV  (ring opening)